Computed activation energies (gas phase, no zero-point energy; closed-shell steps only; machine-learned potential, ±0.6 kcal/mol)

O=C(O)NOC(F)(F)F
→ NOC(F)(F)F.O=C=O: barrier 45.4 kcal/mol  (loss of carbon dioxide)
→ OC(O)=NOC(F)(F)F: barrier 49.3 kcal/mol  ([1,3] hydrogen shift)
→ O.O=C=NOC(F)(F)F: barrier 56.5 kcal/mol  (loss of water)
→ O=C(NO)OC(F)(F)F: barrier 81.0 kcal/mol
→ O=C(O)NC(F)(F)OF: barrier 97.6 kcal/mol

COCN(SC)C(=O)O
→ COCNSC.O=C=O: barrier 44.5 kcal/mol  (loss of carbon dioxide)
→ C=S.COCN=C(O)O: barrier 49.0 kcal/mol
→ COC/N=C(\O)OSC: barrier 58.1 kcal/mol  ([1,3] shift of a group)
→ C=S.COCNC(=O)O: barrier 70.0 kcal/mol
→ CSN1COCC1(O)O: barrier 85.5 kcal/mol
→ C=O.CO/C(O)=N/SC: barrier 87.5 kcal/mol  (loss of formaldehyde)

N#Cc1ccc(N(C(=O)O)C2CCC2)cc1
→ N#CC1=CC/C(=N/C2CCC2)C=C1.O=C=O: barrier 47.8 kcal/mol  (loss of carbon dioxide)
→ N#CC1=C[C@H]2C(=CC1)N(C(=O)O)[C@H]1CC[C@@H]21: barrier 101.1 kcal/mol